Computed reactions, easiest found (gas phase, electronic energies; products apart; machine-learned potential, ±2 kJ/mol)

reactant: C/C=C/C(N)(O)Br
product: Br.C/C=C/C(N)=O
barrier: 16 kJ/mol
reaction energy: -21 kJ/mol

reactant: C/C=C/C(N)(O)Br
product: C/C=C/C(=O)Br.N
barrier: 152 kJ/mol
reaction energy: 11 kJ/mol

reactant: C/C=C/C(N)(O)Br
product: C/C=C/C(=N)Br.O
barrier: 246 kJ/mol
reaction energy: 54 kJ/mol